Calculated reactions, lowest barriers found (gas phase, no zero-point energy; from a machine-learned potential, ±0.5 kcal/mol)

From CN1C=C2CC2C1

| product | reaction energy (kcal/mol) | barrier (kcal/mol) |
|---|---|---|
| C/N=C/[C@]12C[C@H]1C2 | -15 | 34 |